Loss of hydrogen fluoride, calculated (gas phase, no zero-point energy; products apart, ions in contact; closed-shell steps only)

barrier, reaction energy in kJ/mol
- C/C(=C\C(=O)F)CS → C=C(C=C=O)CS.F: 243 ± 2, 130 ± 2
- CO[C@@H](C)[C@H](F)C(C)(C)OC → CO/C(C)=C\C(C)(C)OC.F: 265 ± 3, 46 ± 3
- O=CNCF → C=NC=O.F: 244 ± 2, 106 ± 1
- NNC(N)(F)OC=O → F.N=C(NN)OC=O: 135 ± 2, 44 ± 2
- COC#CC(N)(F)CN → COC#CC(=N)CN.F: 136 ± 3, 39 ± 3
- C#CC(C)(F)C=S → C#CC(C)=C=S.F: 286 ± 2, 34 ± 2
- C/C(=C\N)C(Cl)(Cl)C(C)(C)F → C=C(C)C(Cl)(Cl)/C(C)=C/N.F: 254 ± 3, 66 ± 3
- CCC/C(=C\N)C(C)F → C=C/C(=C/N)CCC.F: 198 ± 3, 48 ± 3
- NCCCP(F)CNS → F.NCCC/P=C/NS: 285 ± 3, 141 ± 3
- N=C=CCC(N)(F)Cl → F.N=C=C/C=C(/N)Cl: 221 ± 2, 68 ± 2
- C[C@@H](F)[C@]1(C)NC[C@@H]1C → C=C[C@]1(C)NC[C@@H]1C.F: 265 ± 3, 67 ± 3
- C/C(=C\C(=O)F)CS → CC(=C=C=O)CS.F: 260 ± 2, 183 ± 2
- O=C1C[C@@](F)(CO)[C@]1(S)Cl → F.O=C1C=C(CO)C1(S)Cl: 262 ± 3, 53 ± 3
- FC1(CCl)CN1 → Cl/C=C1/CN1.F: 270 ± 2, 107 ± 2
- CO[C@@H](C)[C@H](F)C(C)(C)OC → CO[C@@H](C)[C@@H]1C[C@]1(C)OC.F: 340 ± 3, 74 ± 3
- C=C1OC(F)(S)CC1=O → C=C1OC(=S)CC1=O.F: 168 ± 3, 23 ± 3
- COC1(F)CCC1 → COC1=CCC1.F: 224 ± 2, 89 ± 2
- C[C+](C)C(C)C(F)F → CC(C)=C(C)[CH+]F.F: 172 ± 2, -6 ± 2